Calculated reactions (electronic energies, gas phase; relative to the pair in contact)

Reactant: C=[NH2+].CC=N
Product: C/C=[NH+]\CN
Barrier: 12.7 ± 0.3 kcal/mol

Reactant: C=[NH2+].CC=N
Product: CC#[NH+].[CH]N.[H][H]
Barrier: 98.5 ± 0.4 kcal/mol

Reactant: C=[NH2+].CC(=N)CC#N
Product: C=N.CC(=[NH2+])CC#N
Barrier: 0.5 ± 0.6 kcal/mol

Reactant: C=[NH2+].CC(=N)Cl
Product: C=N.CC(=[NH2+])Cl
Barrier: 2.2 ± 0.4 kcal/mol

Reactant: C[O-].N=CCc1cccs1
Product: CO.N=CCc1[c-]ccs1
Barrier: 11.6 ± 0.7 kcal/mol

Reactant: C[O-].N=CCc1cccs1
Product: CO.N=CCc1c[c-]cs1
Barrier: 15.2 ± 0.7 kcal/mol